Retro-[2+2] cycloaddition, calculated reaction energy and barrier (gas phase, electronic energies; products apart; closed-shell steps only; from a machine-learned potential)

(reaction energy, barrier; kJ/mol)
NC1(Cl)OCP1 | C=P.NC(=O)Cl | -38 ± 2 | 172 ± 2
COC1OCN1C | C/N=C/OC.C=O | 0 ± 2 | 165 ± 2
O=CC1CC(=O)O1 | C=CC=O.O=C=O | -72 ± 1 | 175 ± 1
C#CC1(Cl)C=CO1 | C#C.C#CC(=O)Cl | 28 ± 2 | 289 ± 2
O=CC1CC(=O)O1 | C=C=O.O=CC=O | 134 ± 1 | 239 ± 1
CC1OC(=C=C=O)C1=N | CC=C=N.O=C=C=C=O | -12 ± 3 | 196 ± 9
C=C[C@]1(C)CN(C)[C@H]1CN | C=C/C(C)=C/CN.C=NC | 55 ± 3 | 272 ± 9
O[C@]1([C@]2(Cl)CCO2)O[C@@H]1Cl | C=C(Cl)[C@@]1(O)O[C@@H]1Cl.C=O | 70 ± 3 | 279 ± 9
OCCC1(Cl)NCC1=S | C=C=S.N=C(Cl)CCO | 31 ± 3 | 224 ± 9
C=NC1(Br)CC(=O)O1 | C=NC(=C)Br.O=C=O | -35 ± 2 | 124 ± 2
O=C1CCN1CBr | C=C.O=C=NCBr | 82 ± 2 | 240 ± 2
OC1ON=C1S | N#CS.O=CO | -216 ± 2 | 148 ± 9